Isomers, calculated energies in kcal/mol (gas phase, electronic energies; best shapes found; ±0.5 kcal/mol)

CC1SC(F)=NC1=S < FC1=NC(=S)CCS1 < FC1N=C(S)C=CS1 < FC1=N[C@]2(S)C[C@@H]2S1 < C=C/C(S)=N\C(F)=S < FC1=[NH+][C@]2([S-])C[C@@H]2S1
0.0, 2.6, 7.0, 17.9, 20.6, 46.7

---

C=CNCC(C)=O < C=C1CC(N)CO1 < CC1(C)NC=CO1 < CC1CNC=CO1 < C=C(C)OCC=N < C=C(C)O/C=C/N
0.0, 1.6, 1.7, 3.1, 14.6, 17.1